Calculated reactions (gas phase, no zero-point energy; relative to separate molecules; machine-learned potential, ±0.5 kcal/mol)

C=P.O/C=C\CO
- CPC(C=O)CO: activation energy 9.8 kcal/mol
- O=CC(CO)CP: activation energy 19.7 kcal/mol
- O/C=C\C(O)CP: activation energy 23.5 kcal/mol
- CPC(O)/C=C\O: activation energy 24.0 kcal/mol
- CPOC/C=C\O: activation energy 28.1 kcal/mol
- C=PC(CO)CO: activation energy 30.0 kcal/mol
- C=PC(O)CCO: activation energy 34.0 kcal/mol

* * *

C#C/C=C/O.C=P
- OC1C=C=CCP1: activation energy 15.7 kcal/mol